Loss of formic acid, calculated reaction energy and barrier (gas phase, electronic energies; reactants and products apart; closed-shell steps only; from a machine-learned potential)

(reaction energy, barrier; kcal/mol)
C=C=CN(C)OC=O | C=C=CN=C.O=CO | -22.6 ± 0.6 | 36.9 ± 0.6
O=C(F)C#CP(Br)OCO | O=C(F)C=C=PBr.O=CO | 3.4 ± 0.7 | 38.9 ± 0.7
C=C=CN(C)OC=O | C=C=C=NC.O=CO | -16.7 ± 0.6 | 44.7 ± 2.1
N=CSO.NCNOC=O | C1NN1.N=CSO.O=CO | 11.2 ± 0.7 | 53.8 ± 0.7
C/C=C(/CC)CC(=O)O | C=CC(=C)CC.O=CO | 26.8 ± 0.4 | 67.9 ± 0.4